Easiest reactions found, calculated (gas phase, electronic energies; relative to the pair in contact; products in contact; ±0.6 kcal/mol)

reaction, barrier, reaction energy (kcal/mol)
CC(=O)CCBr.[C-]#N>>CC(=O)CCC#N.[Br-]  13.2  -41.3
CC(=O)CCBr.[C-]#N>>C#N.C=CC(C)=O.[Br-]  16.3  -12.5
CC(=O)CCBr.[C-]#N>>C#N.C=C([O-])CCBr  17.4  +3.5
CC(=O)CCBr.[C-]#N>>C[C-](CCBr)OC#N  61.8  +46.1
COC(C)Br.[C-]#N>>COC(C)C#N.[Br-]  7.9  -34.5
COC(C)Br.[C-]#N>>CC#N.CC=O.[Br-]  22.9  -42.9
COC(C)Br.[C-]#N>>C#N.C[C]OC.[Br-]  27.3  +26.5